[2+1] cycloaddition, calculated barrier and reaction energy (gas phase, electronic energies; relative to separate molecules; machine-learned potential)

barrier, reaction energy in kcal/mol
N#Cc1ccc(C2=CC2)cc1.P>>N#Cc1ccc(C23CC2[PH3]3)cc1  32.9 ± 0.8  14.9 ± 0.8
CCC1=CC1.[N-]=[N+]=N>>CC[C@]12C[C@H]1N2N=N  41.6 ± 0.8  2.1 ± 0.6
C1=C(c2ccco2)C1.C=[N+]=[N-]>>C=NN1[C@H]2C=CO[C@]21C1=CC1  41.8 ± 2.1  16.4 ± 0.8
C1=CC1.CN=[N+]=[N-]>>C/N=N\N1[C@H]2C[C@H]21  43.1 ± 2.1  -0.6 ± 0.5